Isomers by computed energy, kcal/mol (electronic energies, gas phase; best shapes found)

| isomer | energy |
|---|---|
| C=C(/C=C(\C)F)CC=O | 0.0 |
| CCC(=C=C(C)F)C=O | 10.7 ± 0.6 |
| CC(F)=C=C1CCOC1 | 17.5 ± 0.6 |
| C=CC(=C=C(C)F)CO | 23.8 ± 0.6 |
| C=C(F)C#CCCOC | 36.0 ± 0.6 |
| C=C(F)C#CCOCC | 36.0 ± 0.6 |

---

| isomer | energy |
|---|---|
| C=CN(C)[SiH2]O | 0.0 |
| C/C=[N+](\C)[SiH2][O-] | 20.8 ± 0.4 |
| C/C=[N+](/C)[SiH2][O-] | 21.0 ± 0.4 |

---

| isomer | energy |
|---|---|
| N/C=N/NC=O | 0.0 |
| N/C=[NH+]\N=C/[O-] | 5.6 ± 0.4 |
| NC1NN=CO1 | 7.4 ± 0.4 |
| N=CO/C=N\N | 18.6 ± 0.4 |

---

| isomer | energy |
|---|---|
| COC(=S)/C(C)=N\CN | 0.0 |
| COC1SNCN=C1C | 4.4 ± 0.6 |
| COC(S)/C(C)=N\C=N | 7.9 ± 0.6 |

---

| isomer | energy |
|---|---|
| C[C@@H]1COCC[C@]1(C)F | 0.0 |
| CC(C)C(C)(F)CC=O | 2.8 ± 0.6 |
| C=C(C)C(C)(F)CCO | 14.3 ± 0.6 |

---

| isomer | energy |
|---|---|
| O=C/C(=N\O)C(F)(Cl)/N=N/O | 0.0 |
| O=NN1OC/C(=N\O)C1(F)Cl | 35.9 ± 0.8 |
| O=N[C@@H]1CON(N=O)[C@@]1(F)Cl | 53.5 ± 0.8 |
| C=C(N=O)C(F)(Cl)N(O)N=O | 56.6 ± 0.8 |
| O=[N+]=NC(F)(Cl)/C(C[O-])=N/O | 70.1 ± 2.1 |